Calculated barriers (electronic energies, gas phase; relative to separate molecules; closed-shell steps only)

C#CC1(N)CO1.S=C1SCS1

| product | barrier (kcal/mol) |
|---|---|
| C#CC1(NC2(S)SCS2)CO1 | 32.7 ± 0.8 |
| NC1=C=CS[C-]2SC[S+]2OC1 | 33.0 ± 0.8 |
| C#CC1(NC(=S)SCS)CO1 | 36.4 ± 0.8 |
| NC1(C2=CSCSC2=S)CO1 | 46.9 ± 0.8 |

---

CN1CC1(C)CO

| product | barrier (kcal/mol) |
|---|---|
| C=[N+](C)[C-](C)CO | 50.0 ± 0.5 |
| C/N=C\C(C)CO | 66.5 ± 0.5 |
| C=NC(C)(C)CO | 67.9 ± 2.1 |
| C=C(CO)CNC | 71.4 ± 0.5 |
| CNC/C(C)=C\O | 71.9 ± 0.5 |
| CN1CCC1(C)O | 89.1 ± 0.5 |
| C=O.CC1CN1C | 95.7 ± 0.5 |
| C[C-]1COC[NH+]1C | 100.5 ± 0.7 |

---

C=C=C(C)C(C)(O)SC

| product | barrier (kcal/mol) |
|---|---|
| C=C=C(C)C(C)=O.CS | 44.1 ± 0.6 |
| C#C/C(C)=C(\C)O.CS | 55.1 ± 0.7 |
| C=C(C)[C@@]1(C)S[C@@]1(C)O | 71.2 ± 0.7 |
| C=C=CC.CSC(C)=O | 79.3 ± 0.6 |
| C.C=C=C(C)C(=O)SC | 85.7 ± 0.6 |
| CSC1(O)CCC=C1C | 107.5 ± 0.6 |

---

CON(C[SiH2]O)C(F)CN

| product | barrier (kcal/mol) |
|---|---|
| CO.NCC(F)/N=C/[SiH2]O | 55.1 ± 0.7 |
| CON(/C=C/N)C[SiH2]O.F | 62.7 ± 0.7 |
| COC(F)(CN)NC[SiH2]O | 84.7 ± 0.7 |